[R]CC(=O)Oc1ccccc1: calculated barriers against R (electronic energies, gas phase; products apart; closed-shell steps only; lowest routes found; ±3 kJ/mol)

R = methylthio: CSCC(=O)Oc1ccccc1 → CSCC(=O)O.c1ccccc#1

| R | barrier relative to R = H (kJ/mol) | reaction energy (kJ/mol) |
|---|---|---|
| methoxycarbonyl | 7 | 311 |
| formyl | 6 | 313 |
| methylthio | 6 | 314 |
| cyanomethyl | 8 | 312 |
| chloro | 4 | 313 |
| carboxy | 8 | 313 |
| methylsulfinyl | 16 | 306 |
| mercapto | 12 | 314 |
| 2-thienyl | 5 | 315 |
| fluoromethyl | 8 | 312 |
| cyano | 6 | 313 |
| fluoro | 2 | 312 |
| ethyl | 3 | 312 |
| silyl | 2 | 313 |
| methoxymethyl | 10 | 311 |
| H | 0 | 311 |
| tert-butyl | 1 | 313 |
| acetoxy | 18 | 314 |
| 2-oxopropyl | 11 | 314 |
| amino | 4 | 307 |
| oxiranyl | 7 | 312 |
(R = H: 313 kJ/mol)